Isomers by computed energy, eV (gas phase, no zero-point energy; best shapes found; machine-learned potential, ±0.03 eV)

| isomer | energy |
|---|---|
| CC[C@H](Cl)[C@H](Br)C(C)=O | 0.00 |
| CCC(Cl)O/C(C)=C/Br | 0.82 |
| C/C(=C\Br)OC(C)CCl | 0.90 |